Partners for C=CBr: lowest computed barriers found (gas phase, no zero-point energy; relative to separate molecules; products in contact; closed-shell steps only; machine-learned potential)

methylborane: CBCCBr, barrier -1.7 ± 0.3 kcal/mol, ΔE -37.6 ± 0.3 kcal/mol
dimethylborane: CB(C)CCBr, barrier 4.8 ± 0.4 kcal/mol, ΔE -37.1 ± 0.4 kcal/mol
nitrone: CN1CCC(Br)O1, barrier 11.8 ± 0.5 kcal/mol, ΔE -36.0 ± 0.5 kcal/mol
formonitrile oxide: BrC1C=NOC1, barrier 13.9 ± 0.5 kcal/mol, ΔE -45.5 ± 0.4 kcal/mol
furan: Br[C@@H]1C[C@@H]2C=C[C@H]1O2, barrier 22.9 ± 0.6 kcal/mol, ΔE -15.2 ± 0.6 kcal/mol
isoprene: CC1=CCCC(Br)C1, barrier 23.5 ± 0.6 kcal/mol, ΔE -48.4 ± 0.6 kcal/mol
vinyl alcohol: O=CCCCBr, barrier 27.7 ± 0.4 kcal/mol, ΔE -36.3 ± 0.4 kcal/mol
phosphaethene: C=PCCBr, barrier 27.9 ± 0.4 kcal/mol, ΔE -30.0 ± 0.3 kcal/mol
trimethylamine: C=C[N+](C)(C)C.[Br-], barrier 28.0 ± 0.5 kcal/mol, ΔE -3.7 ± 0.5 kcal/mol
aniline: N[C@]12C=C[C@H](C=C1)C[C@@H]2Br, barrier 32.5 ± 0.7 kcal/mol, ΔE +0.9 ± 0.7 kcal/mol
phenol: O[C@]12C=C[C@H](C=C1)C[C@@H]2Br, barrier 32.8 ± 0.7 kcal/mol, ΔE -1.2 ± 0.7 kcal/mol
hydrogen bromide: CC(Br)Br, barrier 35.9 ± 0.4 kcal/mol, ΔE -21.2 ± 0.3 kcal/mol
boron trifluoride: FB(F)CC(F)Br, barrier 39.0 ± 0.5 kcal/mol, ΔE +15.1 ± 0.5 kcal/mol
hydrogen chloride: CC(Cl)Br, barrier 41.8 ± 0.3 kcal/mol, ΔE -19.5 ± 0.3 kcal/mol
phosphine: PCCBr, barrier 48.1 ± 0.3 kcal/mol, ΔE -27.2 ± 0.3 kcal/mol
N,N-dimethylvinylamine: C=C(Br)C(C)N(C)C, barrier 51.3 ± 0.6 kcal/mol, ΔE -22.4 ± 0.6 kcal/mol
silane: [SiH3]CCBr, barrier 52.8 ± 0.3 kcal/mol, ΔE -33.4 ± 0.3 kcal/mol
hydrogen cyanide: C=C/N=C\Br, barrier 62.4 ± 0.3 kcal/mol, ΔE -11.0 ± 0.3 kcal/mol